Calculated reaction energies (gas phase, no zero-point energy; products apart; closed-shell steps only; machine-learned potential, ±0.02 eV)

CC1=C([NH2:1])[N:2](C)CNC1C → CC1=C([NH-:1])[NH+:2](C)CNC1C ([1,3] hydrogen shift): broken N1–H3; formed N2–H3; energy change 1.58 eV

CC1NCN(C)C([NH2:2])=[C:1]1C → C[C@@H]1NCN(C)C(=[NH:2])[C@H:1]1C ([1,3] hydrogen shift): broken N2–H3; formed C1–H3; energy change -0.35 eV

CC1=C(N)N(C)C[NH:1][CH:2]1[CH3:3] → CC1=C(N)N(C)C[N:1]=[CH:2]1.[CH4:3] (loss of methane): broken N1–H4, C2–C3; formed C3–H4; energy change 0.41 eV

COC(/C(C)=[CH:2]/N)=[O:1] → COC1=C(C)[CH:2](N)[O:1]1 (ring closure (ring of 4)): formed O1–C2; energy change 1.81 eV

COC(=O)/[C:1](C)=C/[NH2:2] → COC(=O)[CH:1](C)C=[NH:2] ([1,3] hydrogen shift): broken N2–H3; formed C1–H3; energy change 0.25 eV

C/C([C:3](=O)[O:2][CH3:1])=[CH:4]\N → CC(=[C:3]=O)[CH2:4]N.[CH2:1]=[O:2] (loss of formaldehyde): broken C1–H5, O2–C3; formed C4–H5; energy change 2.01 eV

COC(/C(C)=C/[NH2:2])=[O:1] → CO/C(=C(/C)C=[NH:2])[OH:1] ([1,5] hydrogen shift): broken N2–H3; formed O1–H3; energy change 1.12 eV

C/C(=C\N)[C:3]([O:2][CH3:1])=[O:4] → C/C(=C\N)[C:3][OH:4].[CH2:1]=[O:2] (loss of formaldehyde): broken C1–H5, O2–C3; formed O4–H5; energy change 3.83 eV

FC#C[C@@:1]12[CH2:2][C@@H:3]1[C@H:4]2Cl → FC#C/[C:1]([CH:3]=[CH2:2])=[CH:4]\Cl (rearrangement): broken C1–C2, C3–C4; energy change -1.11 eV

FC#C[C@@:1]12[CH2:2][C@@H:3]1[C@H:4]2Cl → FC#C[C:1](=[CH2:2])/[CH:3]=[CH:4]/Cl (rearrangement): broken C1–C4, C2–C3; energy change -1.11 eV

F[C:1]#C[C@:2]12[C@H](Cl)[C@H:4]1[CH2:3]2 → F[CH:1]=C=[C:2]1C(Cl)[CH:4]=[CH:3]1 (rearrangement): broken C2–C4, C3–H5; formed C1–H5; energy change -1.22 eV

F[C:1]#C[C@@:2]12C[C@@H:3]1[C@H:4]2Cl → F[CH:1]=C=[C:2]1C[CH:3]=[C:4]1Cl (rearrangement): broken C2–C3, C4–H5; formed C1–H5; energy change -1.28 eV

F[C:1]#[C:2][C@@]12C[C@@H:3]1[C@H]2Cl → F/[CH:1]=[C:2]1\[C@@]23C[C@:3]21[C@H]3Cl (rearrangement): broken C3–H4; formed C1–H4, C2–C3; energy change 0.03 eV

C[C:3](C[C:2](F)=C=[CH2:1])=[O:4] → C[C@@:3]1([OH:4])C[C@:2]1(F)C#[CH:1] (rearrangement): broken C1–H5; formed C2–C3, O4–H5; energy change 0.97 eV

CC([CH2:3][C:2](F)=C=[CH2:1])=[O:4] → CC(=[CH2:3])[O:4][CH2:1]C#[C:2]F ([3,3] sigmatropic shift): broken C2–C3; formed C1–O4; energy change 1.57 eV

C=C=[C:1]([F:2])[CH2:3]C(C)=O → C=C=[C:1]=[CH:3]C(C)=O.[FH:2] (loss of hydrogen fluoride): broken C1–F2, C3–H4; formed F2–H4; energy change 0.61 eV

C=C=C(F)[CH2:1]C(C)=[O:2] → C=C=C(F)/[CH:1]=C(/C)[OH:2] ([1,3] hydrogen shift): broken C1–H3; formed O2–H3; energy change 0.19 eV

CC([CH2:3]C(F)=[C:2]=[CH2:1])=[O:4] → Cc1[cH:3]c(F)[c:2]([CH3:1])[o:4]1 (rearrangement): broken C3–H5; formed C1–H5, C2–O4; energy change -1.34 eV

C[CH:1](C)[C:2]#[C:3]Br → C[C:1]1(C)[CH:2]=[C:3]1Br (rearrangement): broken C1–H4; formed C1–C3, C2–H4; energy change 0.57 eV

C[CH:1](C#[C:3]Br)[CH3:2] → C[CH:1]=C=[C:3](Br)[CH3:2] ([1,3] shift of a group): broken C1–C2; formed C2–C3; energy change -0.37 eV

CC([CH3:1])[C:2]#[C:3]Br → CC1[CH2:1]/[C:2]1=[CH:3]/Br (rearrangement): broken C1–H4; formed C1–C2, C3–H4; energy change -0.07 eV

C[CH:1]([CH3:2])[C:3]#CBr → BrC#[CH:3].C[CH:1]=[CH2:2] (loss of propene): broken C1–C3, C2–H4; formed C3–H4; energy change 1.26 eV

C[CH:1]1[O:2][C:3](=O)[N:4]1C → C/[CH:1]=[N:4]\C.O=[C:3]=[O:2] (retro-[2+2] cycloaddition): broken C1–O2, C3–N4; energy change -0.24 eV

C[CH:1]1[O:2][C:3](=O)[N:4]1C → C/[CH:1]=[N:4]/C.O=[C:3]=[O:2] (retro-[2+2] cycloaddition): broken C1–O2, C3–N4; energy change -0.39 eV

C[CH:1]1[O:2][C:3](=O)[N:4]1C → C[CH:1]=[O:2].C[N:4]=[C:3]=O (retro-[2+2] cycloaddition): broken C1–N4, O2–C3; energy change 0.54 eV

CC(Cl)C1=C[NH:1][O:2]1 → CC(Cl)C(C=[NH:1])=[O:2] (ring opening): broken N1–O2; energy change -2.58 eV

C1=C([CH:2]([CH3:1])[Cl:3])ON1 → C1=C([CH:2]=[CH2:1])ON1.[ClH:3] (loss of hydrogen chloride): broken C1–H4, C2–Cl3; formed Cl3–H4; energy change 0.68 eV

CC(Cl)[C:1]1=[CH:2]NO1 → C[C@H](Cl)[C@H:1]1ON[C:2]1 ([1,2] hydrogen shift): broken C2–H3; formed C1–H3; energy change 1.20 eV

C[C@@]1([OH:1])/C(=C\F)[C@H](Cl)[CH:3]=[CH:2]1 → C[C@@]12/C(=C\F)[C@H](Cl)[CH2:3][C@@H:2]1[O:1]2 (rearrangement): broken O1–H4; formed O1–C2, C3–H4; energy change 0.52 eV

C[C@@:1]1([OH:2])/C(=C\F)[C@H](Cl)C=[CH:3]1 → C[C:1](/C(=C\F)C(Cl)C=[CH2:3])=[O:2] (rearrangement): broken C1–C3, O2–H4; formed C3–H4; energy change 0.24 eV

C[C@]1([OH:1])C=C[C@@H](Cl)/[C:2]1=[CH:3]/F → C[C@]12C=C[C@@H](Cl)[C@@:2]1([CH2:3]F)[O:1]2 (rearrangement): broken O1–H4; formed O1–C2, C3–H4; energy change 0.43 eV